Loss of hydrogen: 12 computed examples (gas phase, electronic energies; products apart; closed-shell steps only; machine-learned potential, ±2 kJ/mol)

(barrier, reaction energy; kJ/mol)
NC1=NCCN1N>>[H][H].[NH-][N+]1=CCN=C1N  275  190
[BH3-]/[NH+]=C\CC=C>>BN=CCC=C.[H][H]  198  40
C/C(N)=C(\N)CF>>CC(=N)/C(N)=C/F.[H][H]  261  111
COC[SiH](NO)OC>>COC[Si]1(OC)NO1.[H][H]  239  68
BC(N)=C=N>>BC(=N)C#N.[H][H]  349  93
C=C(N)C(O)OC>>C=C(N)C(=O)OC.[H][H]  345  32
F/C(S)=C1/CN1>>FC(=S)C1=CN1.[H][H]  315  224
[BH3-]OC(C)=[NH2+]>>BOC(C)=N.[H][H]  174  55
F/C(S)=C1/CN1>>FC(=S)C1=NC1.[H][H]  291  104
CC(C)([SiH3])C(C)(O)CN>>CC1(O)CN[SiH2]C1(C)C.[H][H]  207  -2
OC1NCCCO1>>O=C1NCCCO1.[H][H]  383  22
C[C@@H](F)C[C@H](N)S>>CC(F)CC(N)=S.[H][H]  327  61